[1,3] shift of a group, calculated (electronic energies, gas phase; closed-shell steps only)

(barrier, reaction energy; kJ/mol)
- COOC(=C=CCO)C=N → CO/C(=C/CO)C(=O)C=N: 90 ± 9, -332 ± 3
- C=C1CN1CS → SCN=C1CC1: 170 ± 9, -21 ± 2
- CC(F)C(=C=O)CCN → C/C=C(\CCN)C(=O)F: 178 ± 3, -86 ± 3
- COC(=S)OCC=S → COC(=O)SCC=S: 207 ± 2, -73 ± 2
- CC1=NSC(C)(N)O/C1=C/N → CC1=NS[C@](C)(N)[C@@H](N)C1=O: 220 ± 3, -58 ± 3
- CCC[SiH2]N=C=O → CCC[SiH2]OC#N: 265 ± 2, 90 ± 2
- CC#CPO → CC(O)=C=P: 283 ± 2, 57 ± 2
- COC(C#CCF)OC → C=C=C(F)C(OC)OC: 292 ± 3, 3 ± 3
- CCNC(C)(C)SCC → CC[NH+](CC)C(C)(C)[S-]: 296 ± 3, 95 ± 3
- CCCN(C)C(=C=O)CC → CCC/N=C(/CC)C(C)=O: 298 ± 9, -88 ± 3